[1,3] hydrogen shift, calculated reaction energy and barrier (electronic energies, gas phase; closed-shell steps only)

(reaction energy, barrier; kcal/mol)
- BOC(S)=C1CSC1 → BOC(=S)C1CSC1: -7.9 ± 0.6, 51.8 ± 0.6
- BCC1(C)CCN1 → [BH2-]=CC1(C)CC[NH2+]1: 25.1 ± 0.5, 40.1 ± 0.5
- CC(O)=C=C=C=S → CC(=O)C=C=C=S: -17.4 ± 0.5, 47.0 ± 2.1
- CC(=N)C(O)C(C)=S → CC(=S)/C(O)=C(/C)N: -5.7 ± 0.6, 51.7 ± 0.6
- CC(=O)OC/[NH+]=C(/C)O → CC(=O)[OH+]C/N=C(/C)O: 49.9 ± 0.6, 57.3 ± 0.6
- O=[N+]([O-])/C=C\CCl → [O-][N+](O)=C=CCCl: 40.2 ± 0.5, 64.6 ± 0.5
- C=C1C(=O)CC(Cl)=C1F → C=C1C(O)=CC(Cl)=C1F: 13.9 ± 0.6, 78.0 ± 0.7
- O=[N+]([O-])/C=C/C1CCC1 → [O-][N+](O)=C=CC1CCC1: 40.1 ± 0.6, 64.8 ± 0.6
- O/C=N/C(O)Br → O=CNC(O)Br: -9.5 ± 0.4, 38.0 ± 0.5
- P/N=C/CS → PN/C=C/S: 0.1 ± 0.3, 62.6 ± 0.4
- O=[N+]([O-])/C=C/C(F)(F)F → [O-][N+](O)=C=CC(F)(F)F: 38.0 ± 0.6, 62.8 ± 0.6
- O=C(CS)C(S)CO → OCC(S)/C(O)=C/S: 6.2 ± 0.6, 70.4 ± 0.6
- O=C(F)[C@@H]1CCC[C@H]1O → O/C(F)=C1\CCCC1O: 22.9 ± 0.6, 81.7 ± 0.6
- CC(C)(C)/C=C/[N+](=O)[O-] → CC(C)(C)C=C=[N+]([O-])O: 38.1 ± 0.6, 63.8 ± 0.6
- P/N=C/CS → [PH2]#[N+]CC[S-]: 52.2 ± 2.0, 59.5 ± 2.0